Easiest reactions found, calculated (electronic energies, gas phase; relative to separate molecules; from a machine-learned potential, ±0.09 eV)

reactant: C=C1CC1=N.S=NC1(Cl)CS1
product: ClC1(N2CC3=C(C3)NS2)CS1
barrier: 0.24 eV
reaction energy: -1.28 eV